Calculated relative energies of isomers, kcal/mol (electronic energies, gas phase; best shapes found; ±0.5 kcal/mol)

| isomer | energy |
|---|---|
| C=CC(=N)NC | 0 |
| C=C(C=N)NC | 4 |
| CNC1=NCC1 | 11 |
| CNC1CC=N1 | 22 |
| C=CN[C]NC | 32 |
| CN[C]CC=N | 44 |
| CN[C@@]12C[C@@H]1N2 | 54 |